Calculated start, saddle point and product (gas phase, no zero-point energy; ±3 kJ/mol)

CBC(=C=S)C(C)(C)CBr → C=C(C)CBr.CBC#CS

Start (Å)
C -1.149 -1.943 -2.272
B -0.201 -1.264 -1.234
C -0.610 -0.135 -0.271
C -1.865 0.261 -0.386
S -3.347 0.677 -0.563
C 0.342 0.527 0.743
C -0.387 1.566 1.588
C 0.937 -0.550 1.647
C 1.417 1.190 -0.118
Br 2.815 2.083 0.913
H -0.979 -3.020 -2.310
H -0.876 -1.573 -3.268
H -2.213 -1.756 -2.136
H 0.943 -1.610 -1.191
H -0.805 2.360 0.966
H 0.300 2.018 2.301
H -1.201 1.100 2.142
H 0.146 -1.033 2.220
H 1.454 -1.311 1.064
H 1.649 -0.106 2.341
H 1.939 0.462 -0.729
H 0.989 1.965 -0.747

Saddle point (Å), 215 kJ/mol above the start
C -0.473 -2.592 -2.521
B 0.013 -1.577 -1.430
C -0.940 -0.614 -0.806
C -1.913 0.060 -0.427
S -3.019 1.053 0.222
C 0.360 0.984 1.114
C -0.546 1.903 1.652
C 0.707 -0.266 1.852
C 1.188 1.382 -0.049
Br 2.809 2.267 0.652
H 0.230 -3.401 -2.709
H -0.590 -2.038 -3.461
H -1.454 -3.005 -2.293
H 1.165 -1.540 -1.106
H -0.434 2.936 1.337
H -0.807 1.770 2.697
H -1.677 1.635 1.120
H -0.154 -0.637 2.404
H 1.073 -1.044 1.187
H 1.497 -0.035 2.571
H 1.559 0.546 -0.627
H 0.705 2.119 -0.679

Product (Å), 140 kJ/mol from the start
C 0.095 -2.720 -3.080
B 0.263 -1.648 -1.959
C -0.898 -1.016 -1.247
C -1.814 -0.481 -0.635
S -3.146 0.171 0.136
C 0.263 1.352 1.598
C -0.593 2.254 2.088
C 0.507 0.024 2.243
C 1.014 1.643 0.343
Br 2.929 1.855 0.705
H 0.684 -3.608 -2.838
H 0.532 -2.330 -4.003
H -0.932 -3.016 -3.278
H 1.358 -1.289 -1.639
H -0.740 3.211 1.605
H -1.151 2.059 2.995
H -2.456 0.998 0.943
H -0.091 -0.090 3.145
H 0.260 -0.783 1.552
H 1.559 -0.081 2.507
H 0.955 0.826 -0.369
H 0.700 2.574 -0.117

Bond lengths, start to saddle to product (Å; atoms in order): C3–C6 1.54, 2.82, 3.88; C7–H17 1.09, 1.28, 2.52; S5–H17 3.48, 1.72, 1.35